Isomers, calculated energies in kcal/mol (electronic energies, gas phase; best shapes found; machine-learned potential, ±0.6 kcal/mol)

FC1=NC=COC1Cl  0.0
C=C/N=C(/F)C(=O)Cl  2.5
FC1=C(Cl)OCC=N1  12.0
FC1=NC[C@@H]2O[C@]12Cl  13.9
FC1N=C[CH-][O+]=C1Cl  34.3